[1,3] shift of a group, calculated barrier (gas phase, electronic energies; closed-shell steps only; from a machine-learned potential)

barrier in kcal/mol
C=C1CCCCO1 | O=C1CCCCC1 | 75.6 ± 2.0
C=C/C=C\[O-] | [CH-]=COC=C | 80.1 ± 0.2
C/N=C1\OC1(C)C(=O)F | CN1C(=O)C1(C)C(=O)F | 30.4 ± 2.1
O=C(F)O[C@@H]1C=C2S[C@H]21 | O=C(F)O[C@@H]1[C@H]2C(=S)[C@@H]12 | 5.3 ± 0.6
C=CC1(PF)COCN1C | CN1COC/C1=C\CPF | 40.9 ± 0.7
C#CC(=N)SC | C#CC(=S)NC | 63.2 ± 0.4
CC(=S)N(C)CCN | C/N=C(\C)SCCN | 65.0 ± 0.6
[O-]/C=C/Cc1ccccc1 | C=CC([O-])c1ccccc1 | 108.5 ± 2.0
C=CC(Cl)O/C(N)=C\CC | C=C[C@@H](Cl)[C@H](CC)C(N)=O | 41.4 ± 2.1
C=C(C)[SiH2]Cl | CC(=[SiH2])CCl | 79.3 ± 0.4
C=C(N)N(C)/C=N\C | C/N=C\C/C(N)=N/C | 45.3 ± 0.6
CON1CCC2(O)CC(F)=C12 | CO[C@@]1(F)C[C@@]2(O)CCN=C21 | 41.6 ± 0.8
N#Cc1ccc(/C=C\[O-])cc1 | [CH-]=COc1ccc(C#N)cc1 | 76.8 ± 0.8
O=C=NC1=C(O)NN1Cl | O=C=NC1=NNC1(O)Cl | 27.9 ± 0.7